Easiest reactions found, calculated (gas phase, no zero-point energy; reactants and products apart)

reaction, barrier, reaction energy (kJ/mol)
CCC(=C=NCN)NS -> C=N.CCC(C#N)NS | 116 ± 3 | -31 ± 3
CCC(=C=NCN)NS -> CC/C([C]NCN)=N\S | 174 ± 3 | 50 ± 3
CCC(=C=NCN)NS -> CCC(/C=N/CN)=N\S | 199 ± 3 | -97 ± 3
CN1NCC1S -> C[N-]NCC=[SH+] | 172 ± 9 | 144 ± 9
CN1NCC1S -> C=NC(S)CN | 294 ± 2 | -120 ± 2
CN1NCC1S -> CNN(C)C=S | 310 ± 2 | -87 ± 2
C=C=CC(O)(F)C(=C)Br -> C=C=CC(=O)C(=C)Br.F | 164 ± 3 | 23 ± 3
C=C=CC(O)(F)C(=C)Br -> C#CC.C=C(Br)C(=O)F | 166 ± 3 | 21 ± 3
C=C=CC(O)(F)C(=C)Br -> C=C=C=C(O)C(=C)Br.F | 256 ± 3 | 86 ± 3
C=C=CC(O)(F)C(=C)Br -> C=C(Br)C(=O)F.C=C=C | 322 ± 3 | 26 ± 3
C=C=CC(O)(F)C(=C)Br -> C=C=CC(=O)F.C=CBr | 333 ± 3 | 13 ± 3
Cc1cnncn1.S=C/N=C\Br -> CC1=N[C@H]2N=N[C@@H]1N(C=S)[C@@H]2Br | 121 ± 4 | -66 ± 4
Cc1cnncn1.S=C/N=C\Br -> CC1=CN=NCN1C(Br)N=C=S | 121 ± 4 | -38 ± 4
Cc1cnncn1.S=C/N=C\Br -> C[C@]12N=CN=N[C@H]1[C@H](Br)N=CS2 | 124 ± 4 | -30 ± 4
Cc1cnncn1.S=C/N=C\Br -> C[C@]12N=CN=N[C@H]1SC=N[C@H]2Br | 141 ± 4 | -25 ± 4
Cc1cnncn1.S=C/N=C\Br -> C[C@]12C=NN(C=N1)[C@@H](Br)N2C=S | 147 ± 4 | -5 ± 4
Cc1cnncn1.S=C/N=C\Br -> C=C1N=CN=N[C@H]1[C@@H](S)/N=C\Br | 159 ± 4 | 45 ± 4
Cc1cnncn1.S=C/N=C\Br -> S/C=N\C(Br)Cc1cnncn1 | 177 ± 4 | -91 ± 4
Cc1cnncn1.S=C/N=C\Br -> C[C@H]1N=CN=N[C@@H]1[C@@H](Br)N=C=S | 185 ± 4 | -33 ± 4
C=C=C(CO)C(C)(O)NC -> C=C=C(CO)C(C)=O.CN | 137 ± 3 | 20 ± 3
C=C=C(CO)C(C)(O)NC -> CC#CCO.CNC(C)=O | 162 ± 3 | -20 ± 3
C=C=C(CO)C(C)(O)NC -> C=O.CC#CC(C)(O)NC | 194 ± 3 | 81 ± 3
C=C=C(CO)C(C)(O)NC -> C=C=C(CO)/C(C)=N\C.O | 218 ± 3 | 48 ± 3
C=C=C(CO)C(C)(O)NC -> C=C=CCO.CNC(C)=O | 230 ± 3 | -14 ± 3
C=C=C(CO)C(C)(O)NC -> C#CC(=C)C(C)(O)NC.O | 304 ± 3 | 44 ± 3
C=C=C(CO)C(C)(O)NC -> C.C=C=C(CO)C(=O)NC | 314 ± 3 | -51 ± 3
CC/C(N)=C(/F)N(C)C -> CCC(=N)[C]N(C)C.F | 149 ± 3 | 158 ± 3
CC/C(N)=C(/F)N(C)C -> C/C=C(\N)[C]N(C)C.F | 338 ± 3 | 172 ± 3